Isomers, calculated energies in kcal/mol (gas phase, electronic energies; best shapes found; ±0.4 kcal/mol)

O=C1C[C@@H]2CC[C@]2(O)C1  0.0
CC(=O)CC1CCC1=O  1.2
CC(=O)CCCC=C=O  5.0
CC(=O)CC1(C=O)CC1  6.7
CC(=O)C[C@@H]1C[C@H]1C=O  8.6
C/C(O)=C/C1CCC1=O  8.7
C=C1C[C@@H]2CC[C@]2(O)O1  10.0
CC(=O)CC1=C(O)CC1  10.2
CC(=O)CC1CC=C1O  16.5
C[C@@]1(O)C[C@@H]2CC=C2O1  28.7
CC1(O)CC2=C(CC2)O1  29.9